Ring closure (ring of 6), calculated reaction energy and barrier (electronic energies, gas phase; closed-shell steps only; from a machine-learned potential, ±0.7 kcal/mol)

reaction energy, barrier in kcal/mol
CC(=C=C=O)C1=C(Br)C1 → CC1=C2CC2(Br)OC#C1: 59, 63
CC/C(=C\C=N/C=N)C(C)C → CCC1(C(C)C)C=CN=CN1: -19, 40
C=C(C#CC(N)=O)CO → NC1=C=C=C(CO)CO1: 57, 60
C=CC#CC(=C=C(C)C)OC → COC1=C=C=CCC1=C(C)C: 16, 48
CC(=S)/C(C)=C1/NC1=C=O → CC1=C(C)C2=C(N2)C(=O)S1: -7, 4
C=C/N=C\C(C)=C(C)C → CC1=CN=CCC1(C)C: -22, 32
C=C=Cc1ccccc1 → C=C1C=C2C=CC1C=C2: 77, 99
NC=C=Cc1ccc(F)cc1 → N/C=C1\C=C2C=CC1(F)C=C2: 71, 96
CC(=O)OC=C=Cc1ccc(C#N)cc1 → CC(=O)O/C=C1/C=C2C=CC1(C#N)C=C2: 77, 95
C=C/C(=N\C#CC)ON → CC1=C=NC(ON)=CC1: 16, 37